Calculated reaction energies (gas phase, no zero-point energy; products apart)

Reactions of CC[C@H]1N[C@@H]1Br

| product | reaction energy (eV) | kind |
|---|---|---|
| CC/C=[NH+]/[CH-]Br | 1.05 ± 0.02 | ring opening |
| Br.CCC1C=N1 | 1.20 ± 0.02 | loss of hydrogen bromide |
| CCCC(=N)Br | -0.97 ± 0.02 |  |
| CC/C=N/CBr | -0.60 ± 0.02 |  |

---

Reactions of C=N[Si@]1(C)O[C@@H]1C

| product | reaction energy (eV) | kind |
|---|---|---|
| C=CO/[Si](C)=N\C | 0.20 ± 0.02 |  |
| C=C[Si](C)(O)N=C | -1.29 ± 0.02 |  |
| C=N[Si-](C)/[O+]=C\C | 1.68 ± 0.09 | ring opening |
| C#N.C[C@H]1O[Si@@H]1C | 1.09 ± 0.02 | loss of hydrogen cyanide |
| C=N[Si](=C)C(C)O | 1.84 ± 0.02 |  |

---

Reactions of C/C(Br)=C(/CF)C(F)(Br)CO

| product | reaction energy (eV) | kind |
|---|---|---|
| CC(Br)(Br)/C(CF)=C(/F)CO | 0.28 ± 0.03 | [1,3] shift of a group |
| C=O.CC(Br)/C(CF)=C(\F)Br | 0.96 ± 0.03 | loss of formaldehyde |
| C/C(Br)=C(/CF)C(O)(F)CBr | -0.43 ± 0.03 |  |
| C=O.CC(Br)/C(CF)=C(/F)Br | 1.06 ± 0.03 | loss of formaldehyde |
| C/C(Br)=C(CF)\C(Br)=C/O.F | 0.38 ± 0.03 | loss of hydrogen fluoride |
| Br.C=C=C(CF)C(F)(Br)CO | 1.27 ± 0.04 | loss of hydrogen bromide |
| C[C@]1(Br)OC[C@@](F)(Br)[C@@H]1CF | -0.64 ± 0.03 |  |

---

Reactions of S=C1CC2(CN2)O1

| product | reaction energy (eV) | kind |
|---|---|---|
| C=C1CN1.O=C=S | -0.32 ± 0.02 | retro-[2+2] cycloaddition |
| NCC1=CC(=S)O1 | 0.02 ± 0.02 |  |
| C=C([S-])OC1=[NH+]C1 | 2.95 ± 0.09 | ring opening |
| SC1=CC2(CN2)O1 | 0.98 ± 0.02 |  |